Calculated barriers (electronic energies, gas phase; machine-learned potential)

reactant: C1CO[C:4]2(C1)[C:2]([Cl:1])=[N:3]2
product: C1CO[C:4]([Cl:1])([C:2]#[N:3])C1
bonds: broken Cl1–C2, N3–C4; formed Cl1–C4
barrier: 16.3 ± 0.6 kcal/mol

reactant: Cl[C:1]1=N[C:2]12CCCO2
product: Cl[C:1]/N=[C:2]1\CCCO1
bonds: broken C1–C2
barrier: 29.1 ± 0.6 kcal/mol

reactant: ClC1=[N:1][C:2]12OCC[CH2:3]2
product: ClC(=[NH:1])[C:2]1=[CH:3]CCO1
bonds: broken N1–C2, C3–H4; formed N1–H4
barrier: 43.6 ± 0.7 kcal/mol

reactant: Cl[C:1]1=N[C:2]12CCC[O:3]2
product: Cl[C:1]12N=[C:2]1CCC[O:3]2
bonds: broken C2–O3; formed C1–O3
barrier: 63.3 ± 0.6 kcal/mol

reactant: C[C@@H:1]1[NH:2][C@:3]1(F)[O:4][F:5]
product: C/[CH:1]=[N:2]/[C:3](F)=[O:4].[FH:5]
bonds: broken C1–C3, N2–H6, O4–F5; formed F5–H6
barrier: 9.4 ± 2.1 kcal/mol

reactant: C[C@@H:1]1N[C@:2]1(F)[O:3][F:4]
product: C[CH:1](N[C:2](F)=[O:3])[F:4]
bonds: broken C1–C2, O3–F4; formed C1–F4
barrier: 17.4 ± 2.1 kcal/mol

reactant: C1CC(=[O:4])[CH2:3][CH:2]([NH2:1])S1
product: C(CC(=[CH2:3])[OH:4])S[CH:2]=[NH:1]
bonds: broken N1–H5, C2–C3; formed O4–H5
barrier: 43.6 ± 0.6 kcal/mol

reactant: O=C1CC[S:3][CH:2]([NH2:1])C1
product: O=C(CC[SH:3])C[CH:2]=[NH:1]
bonds: broken N1–H4, C2–S3; formed S3–H4
barrier: 48.8 ± 0.6 kcal/mol

reactant: NC1CC(=[O:1])[CH2:2]CS1
product: NC1CC([OH:1])=[CH:2]CS1
bonds: broken C2–H3; formed O1–H3
barrier: 68.3 ± 0.6 kcal/mol

reactant: O=C1CC([NH2:1])[S:3][CH2:2]C1
product: O=C1CC([S-:3])[NH2+:1][CH2:2]C1
bonds: broken C2–S3; formed N1–C2
barrier: 69.4 ± 0.6 kcal/mol

reactant: NC1CC(=O)[CH2:1][CH2:2][S:3]1
product: NC(CC(=O)[CH:1]=[CH2:2])[SH:3]
bonds: broken C1–H4, C2–S3; formed S3–H4
barrier: 70.5 ± 0.6 kcal/mol

reactant: C[C@@](Cl)(C[NH2:4])[C@@:3]12[BH2-][C@H]1[C:1]2=[OH+:2]
product: C[C@@](Cl)(C[NH2:4])[C@H:3]1[BH2-][C@@H]1[C:1]#[O+:2]
bonds: broken C1–C3, O2–H5, N4–H6; formed C3–H6, N4–H5
barrier: 24.5 ± 0.7 kcal/mol

reactant: C=C(N)C(/C(C)=C\[SH:2])=[O:1]
product: C=C(N)/C(=C(\C)C=[S:2])[OH:1]
bonds: broken S2–H3; formed O1–H3
barrier: 7.1 ± 0.6 kcal/mol

reactant: C/C(=C/[SH:3])C(=O)[C:2](N)=[CH2:1]
product: CC1=C[S:3][CH2:1][CH:2](N)C1=O
bonds: broken S3–H4; formed C1–S3, C2–H4
barrier: 63.0 ± 0.6 kcal/mol

reactant: C=[C:1]([NH2:2])[C:3](=O)/C(C)=[CH:4]\S
product: C=[C:1]=[NH:2].CC(=[C:3]=O)[CH2:4]S
bonds: broken C1–C3, N2–H5; formed C4–H5
barrier: 74.7 ± 0.6 kcal/mol

reactant: C=N/C(=C(\C)[N:2](CC)[SH:3])[NH2:1]
product: C=NC(/C(C)=[N:2]/CC)=[NH:1].[SH2:3]
bonds: broken N1–H4, N2–S3; formed S3–H4
barrier: 27.6 ± 2.1 kcal/mol

reactant: CCN(S)/[C:2](C)=C(\N)N=[CH2:1]
product: CCN(S)[C:2]1(C)C(N)=N[CH2:1]1
bonds: formed C1–C2
barrier: 37.0 ± 0.7 kcal/mol

reactant: CCN(S)/C(=C(\N)N=[CH2:1])[CH3:2]
product: CCN(S)C(/C(N)=N\[CH3:1])=[CH2:2]
bonds: broken C2–H3; formed C1–H3
barrier: 38.3 ± 0.8 kcal/mol

reactant: C=N/C([NH2:1])=[C:2](\C)[N:3](CC)[SH:4]
product: C=NC(=[NH:1])[CH:2](C)[NH+:3](CC)[S-:4]
bonds: broken N1–H5, S4–H6; formed C2–H6, N3–H5
barrier: 40.0 ± 0.7 kcal/mol

reactant: C=N/[C:1](N)=C(\C)[N:2](S)[CH2:3][CH3:4]
product: C=N[CH:1](N)/C(C)=[N:2]/S.[CH2:3]=[CH2:4]
bonds: broken N2–C3, C4–H5; formed C1–H5
barrier: 52.6 ± 0.8 kcal/mol

reactant: C=N/C(N)=C(\C)[N:1](S)[CH2:2][CH3:3]
product: C=N/C(N)=C(\C)[NH:1]S.[CH2:2]=[CH2:3]
bonds: broken N1–C2, C3–H4; formed N1–H4
barrier: 77.6 ± 0.7 kcal/mol